Lowest calculated barriers found (gas phase, no zero-point energy; reactants and products apart; closed-shell steps only; machine-learned potential)

From C/C=C1/CC1=N.C=COCCCl
→ C[C@@H]1C[C@H](OCCCl)NC2=C1C2: activation energy 111 ± 4 kJ/mol; reaction energy -90 ± 4 kJ/mol
→ C[C@H](C1=CC1=N)[C@@H](C)OCCCl: activation energy 158 ± 4 kJ/mol; reaction energy -96 ± 4 kJ/mol
→ C=C[C@@]1([C@H](C)OCCCl)CC1=N: activation energy 169 ± 4 kJ/mol; reaction energy -134 ± 4 kJ/mol

* * *

From C=C[C@@H]1OC[C@H](C)S1
→ C=C/C=[O+]\CC(C)[S-]: activation energy 276 ± 9 kJ/mol; reaction energy 248 ± 9 kJ/mol
→ C=CC(S)O/C=C/C: activation energy 317 ± 2 kJ/mol; reaction energy 73 ± 2 kJ/mol
→ C/C=C/SC(C)C=O: activation energy 319 ± 2 kJ/mol; reaction energy 6 ± 2 kJ/mol
→ C=CC(O)SC(=C)C: activation energy 328 ± 2 kJ/mol; reaction energy 51 ± 2 kJ/mol
→ C=CCOC(S)C=C: activation energy 331 ± 2 kJ/mol; reaction energy 90 ± 2 kJ/mol
→ C=C=CSC(C)CO: activation energy 337 ± 3 kJ/mol; reaction energy 98 ± 2 kJ/mol
→ C=CC1OCCCS1: activation energy 423 ± 2 kJ/mol; reaction energy 5 ± 2 kJ/mol

* * *

From CCC(F)(Br)CCO
→ Br.CC/C(F)=C/CO: activation energy 194 ± 2 kJ/mol; reaction energy 90 ± 3 kJ/mol
→ Br.CC/C(F)=C\CO: activation energy 196 ± 2 kJ/mol; reaction energy 97 ± 3 kJ/mol
→ Br.C/C=C(\F)CCO: activation energy 197 ± 2 kJ/mol; reaction energy 83 ± 3 kJ/mol
→ C=CC(F)(Br)CC.O: activation energy 278 ± 2 kJ/mol; reaction energy 56 ± 2 kJ/mol
→ CC/C(Br)=C\CO.F: activation energy 295 ± 2 kJ/mol; reaction energy 76 ± 2 kJ/mol
→ C=O.CCC(C)(F)Br: activation energy 399 ± 2 kJ/mol; reaction energy 75 ± 2 kJ/mol

* * *

From CO/C(=C/F)C(C)=C=O
→ COC1=C(C)C(=O)C1F: activation energy 114 ± 3 kJ/mol; reaction energy -43 ± 3 kJ/mol

* * *

From C=C1C=C(Br)C(C)(Br)C1
→ Br.C=C1C=C(C)C(Br)=C1: activation energy 160 ± 3 kJ/mol; reaction energy 68 ± 3 kJ/mol
→ CC1=C(Br)C=C(CBr)C1: activation energy 163 ± 3 kJ/mol; reaction energy -5 ± 3 kJ/mol
→ Br.C=C1C=C(Br)C(=C)C1: activation energy 166 ± 3 kJ/mol; reaction energy 77 ± 3 kJ/mol
→ CC1=C[C@@]2(Br)C[C@@]2(Br)C1: activation energy 309 ± 9 kJ/mol; reaction energy 55 ± 3 kJ/mol
→ C[C@@]1(Br)C(Br)=C[C@@H]2C[C@@H]21: activation energy 324 ± 9 kJ/mol; reaction energy 46 ± 3 kJ/mol

* * *

From O=C(Cl)C1(Cl)CCC1=O
→ O=C1CCC(Cl)=C(Cl)O1: activation energy 141 ± 3 kJ/mol; reaction energy -44 ± 3 kJ/mol
→ C=C(Cl)C(=O)Cl.C=C=O: activation energy 197 ± 3 kJ/mol; reaction energy 93 ± 3 kJ/mol
→ C=C.O=C=C(Cl)C(=O)Cl: activation energy 199 ± 3 kJ/mol; reaction energy 116 ± 3 kJ/mol
→ O=C=C(Cl)C(=O)CCCl: activation energy 279 ± 9 kJ/mol; reaction energy 20 ± 3 kJ/mol
→ Cl.O=C(Cl)C1=CCC1=O: activation energy 289 ± 3 kJ/mol; reaction energy 66 ± 3 kJ/mol
→ O=C(Cl)C1(C(=O)Cl)CC1: activation energy 296 ± 3 kJ/mol; reaction energy -27 ± 3 kJ/mol
→ O=C1CCC1(Cl)Cl.[C-]#[O+]: activation energy 345 ± 9 kJ/mol; reaction energy 41 ± 3 kJ/mol